[1,5] hydrogen shift, calculated reaction energy (gas phase, no zero-point energy; closed-shell steps only; machine-learned potential, ±0.6 kcal/mol)

(reaction energy; kcal/mol)
CC1=C(C#CS)CCC1(N)N | C=C1C(=C=CS)CCC1(N)N | 4.7
CC(=O)/N=C1/CC1O | C/C(O)=N/C1=C(O)C1 | 16.0
CC(C)=C(C=N)[SiH2]CCl | C=C(C)/C(=C\N)[SiH2]CCl | 0.4
C=C/C(=N\O)C(C)OC | C/C=C(\N=O)C(C)OC | 13.5
CC1=C(C=O)C1C#N | C=C1/C(=C\O)C1C#N | 7.0
CCCc1ccn[pH]c1=O | CCCC1C=CN=PC1=O | 10.8
C=C1C=C2CNCC2NC1 | CC1=CC2=C(CNC2)NC1 | -5.1
C=C/C(=N\SC)C(F)=C(C)C | C=C/C(NSC)=C(\F)C(=C)C | 9.2
C/C=C(CC)/N=N/C | C=NN=C(CC)CC | -5.4
C=C(N)/N=C(\C)C(C)C | C=C([NH3+])[N-]C(=C)C(C)C | 43.6
CC#C/C(=C/S)C(=O)NC | CC=C=C(C=[SH+])/C([O-])=N/C | 58.8
O=C=C(Cl)C1CCCN1 | [O-]/C=C(\Cl)C1CCC=[NH+]1 | 25.2
OC=C=NC(O)=S | OC#C/N=C(/O)S | 11.3
CCO/C(C(N)=O)=C(/C)F | C=C(F)/C(OCC)=C(/N)O | 21.3
O=C1CCC2=C1CC2F | OC1=C2CC(F)=C2CC1 | 19.3